Isomers, calculated energies in eV (gas phase, no zero-point energy; best shapes found; from a machine-learned potential, ±0.03 eV)

N=C(O)/C(=C/C(=O)Br)CCl  0.00
N/C(O)=C(/CCl)C(Br)=C=O  0.78
[NH2+]=C(O)C(=C=C([O-])Br)CCl  1.30
N=C(O)C(=C=C(O)Br)CCl  1.46